[R]C=CO[Si](C)(C)C: calculated barriers against R (electronic energies, gas phase; products apart; closed-shell steps only; lowest routes found; ±0.7 kcal/mol)

R = mercapto: C[Si](C)(C)O/C=C/S → C=[Si](C)C.O=CCS

R,barrier / kcal/mol,reaction energy / kcal/mol
mercapto,67.7,69.4
oxiranyl,68.1,70.6
methoxymethyl,68.5,69.4
isopropyl,68.5,69.1
dimethylamino,70.1,71.5
ethynyl,71.4,74.2
formyl,75.6,77.8